Computed reactions, easiest found (gas phase, electronic energies; relative to separate molecules; closed-shell steps only; machine-learned potential, ±0.8 kcal/mol)

N#CC1CNO1.N=C=NCCF

| product | reaction energy (kcal/mol) | barrier (kcal/mol) | kind |
|---|---|---|---|
| N=C(/N=C/CF)/N=C/C1CNO1 | -5 | 40 | addition |
| N=C(/N=C\CF)C(=N)C1CNO1 | -7 | 45 | addition |

* * *

C/C=C/CS.O=BC1=NC1

| product | reaction energy (kcal/mol) | barrier (kcal/mol) | kind |
|---|---|---|---|
| C[C@H](B=O)[C@H](CS)CC#N | -68 | 30 |  |